Computed reactions, easiest found (electronic energies, gas phase; relative to separate molecules; closed-shell steps only; from a machine-learned potential)

**C=COC.NC(=O)C1CO1**
1. CO[C@@H](C)OC(=N)[C@H]1CO1; barrier 147 ± 3 kJ/mol   ΔE -29 ± 3 kJ/mol
2. CO[C@@H](C)OC(=N)[C@@H]1CO1; barrier 185 ± 3 kJ/mol   ΔE -29 ± 3 kJ/mol
3. COCCNC(=O)C1CO1; barrier 315 ± 3 kJ/mol   ΔE -69 ± 3 kJ/mol
4. C=C(OC)[C@@](N)(O)[C@H]1CO1; barrier 326 ± 3 kJ/mol   ΔE -2 ± 3 kJ/mol

---

**C=COC.CCC1CO1**
1. CC[C@@H]1CC[C@@H](OC)O1; barrier 240 ± 9 kJ/mol   ΔE -219 ± 2 kJ/mol
2. CO[C@@H](C)CC[C@H]1CO1; barrier 387 ± 2 kJ/mol   ΔE -92 ± 2 kJ/mol

---

**C1O[C@@H]1[C@@H]1CO1.C=COC**
1. CO[C@H]1C[C@H]([C@@H]2CO2)CO1; barrier 246 ± 9 kJ/mol   ΔE -214 ± 2 kJ/mol
2. C=C[O+](C)C[C@H]([O-])[C@@H]1CO1; barrier 274 ± 2 kJ/mol   ΔE 189 ± 2 kJ/mol
3. CO[C@@H](C)[C@@]1([C@@H]2CO2)CO1; barrier 372 ± 2 kJ/mol   ΔE -101 ± 2 kJ/mol

---

**C=COC.ClC1CO1**
1. CO[C@@H](Cl)C[C@H]1CO1; barrier 239 ± 2 kJ/mol   ΔE -118 ± 2 kJ/mol